Computed activation energies (gas phase, electronic energies; relative to separate molecules; machine-learned potential)

reaction, barrier (kcal/mol)
[O-]CC(Cl)c1ccc(Cl)cc1 -> OCC(Cl)c1[c-]cc(Cl)cc1 | 11.3 ± 0.8
[O-]CC(Cl)c1ccc(Cl)cc1 -> ClC1=CC2OCC=C2C=C1.[Cl-] | 18.3 ± 0.8
[O-]CC(Cl)c1ccc(Cl)cc1 -> OC[C-](Cl)c1ccc(Cl)cc1 | 29.3 ± 0.8
[O-]CC(Cl)c1ccc(Cl)cc1 -> Cl[CH-]COc1ccc(Cl)cc1 | 43.2 ± 0.8
[O-]CC(Cl)c1ccc(Cl)cc1 -> ClC1COC2(Cl)C=C[C-]1C=C2 | 61.7 ± 0.8
BrC1CC=CC1.CCN=C=S -> C/C=N/C(=S)[C@H]1CC[C@@H](Br)C1 | 36.4 ± 0.8
BrC1CC=CC1.CCN=C=S -> CCNC(=S)[C@H]1C=C[C@@H](Br)C1 | 39.3 ± 0.8
BrC1CC=CC1.CCN=C=S -> C/C=N/C(=S)[C@H]1CC[C@H](Br)C1 | 40.5 ± 0.8
CN1[C@H]2C[C@]21N.O=NSC1NO1 -> C[N+]1=CC[C@@]1(N)N[C@@H]([O-])SN=O | 29.6 ± 2.2
C[C@H](Cl)[C@](O)(ON[SiH3])C(=N)O -> C[C@H](Cl)[C@](O)(ON[SiH3])C(N)=O | 36.9 ± 0.8
C[C@H](Cl)[C@](O)(ON[SiH3])C(=N)O -> C[C@H](Cl)[C@]1(O)ON[SiH2]N[C@@H]1O | 48.1 ± 0.8
C[C@H](Cl)[C@](O)(ON[SiH3])C(=N)O -> C[C@H](Cl)[C@](O)(O[SiH2]N)C(=N)O | 51.8 ± 0.8
C[C@H](Cl)[C@](O)(ON[SiH3])C(=N)O -> C[C@H](Cl)[C@@](O)(C#N)ON[SiH3].O | 70.3 ± 0.8
N[C@]12C=NO[C@H](CC1=S)O2 -> N[C@@]12C=NO[C@]1(CC=O)S2 | 31.1 ± 0.7
N[C@]12C=NO[C@H](CC1=S)O2 -> N[C@]12C=NO[C@H](C=C1S)O2 | 62.2 ± 0.7
N[C@]12C=NO[C@H](CC1=S)O2 -> S[C@@]12C[C@H]3ON=C[C@]1(N2)O3 | 70.8 ± 2.1
N[C@]12C=NO[C@H](CC1=S)O2 -> N=CC1(N)OC(=O)CC1=S | 126.0 ± 0.7
CP1C=CC2CC(O)=C2C1 -> C=C(O)C1=CC=CP(C)C1 | 29.8 ± 0.7
CP1C=CC2CC(O)=C2C1 -> CP1C[C@H]2[C@@H]3CC(=O)[C@@]32C1 | 66.6 ± 0.7
CP1C=CC2CC(O)=C2C1 -> C=C=C(O)C/C=C\C=P\C | 67.6 ± 0.7
CP1C=CC2CC(O)=C2C1 -> C.OC1=C2CP=CC=C2C1 | 74.5 ± 0.7
CP1C=CC2CC(O)=C2C1 -> CC1C=CP(C)CC1=C=O | 75.2 ± 0.7